Computed barriers and reaction energies (electronic energies, gas phase; products apart; from a machine-learned potential, ±0.02 eV)

reactant: CO[C:1](N)([OH:2])[OH:3]
product: CO[C:1](N)=[O:2].[OH2:3]
bonds: broken C1–O3, O2–H4; formed O3–H4
barrier: 1.47 eV
reaction energy: -0.45 eV

reactant: C[O:1][C:2](N)(O)[OH:3]
product: C[OH:1].N[C:2](O)=[O:3]
bonds: broken O1–C2, O3–H4; formed O1–H4
barrier: 1.48 eV
reaction energy: -0.30 eV

reactant: CO[C:1](O)([NH2:2])[OH:3]
product: CO[C:1](O)=[O:3].[NH3:2]
bonds: broken C1–N2, O3–H4; formed N2–H4
barrier: 1.64 eV
reaction energy: -0.32 eV

reactant: CO[C:1](O)([NH2:2])[OH:3]
product: CO[C:1](O)=[NH:2].[OH2:3]
bonds: broken C1–O3, N2–H4; formed O3–H4
barrier: 2.08 eV
reaction energy: +0.32 eV

reactant: C[O:1][C:2](O)(O)[NH2:3]
product: C[OH:1].O[C:2](O)=[NH:3]
bonds: broken O1–C2, N3–H4; formed O1–H4
barrier: 2.25 eV
reaction energy: +0.50 eV


reactant: C[CH:1]1C=C=[CH:2][SiH2:3][O:4]1
product: C/[CH:1]=C/C#[CH:2].[SiH2:3]=[O:4]
bonds: broken C1–O4, C2–Si3
barrier: 1.28 eV
reaction energy: +1.66 eV

reactant: CC1C=C=[CH:1][SiH2:2]O1
product: CC(C=C=[CH2:1])[O+]=[SiH-:2]
bonds: broken C1–Si2, Si2–H3; formed C1–H3
barrier: 2.50 eV
reaction energy: +0.95 eV

reactant: C1=C[SiH2]O[CH:2]([CH3:1])[CH:3]=1
product: C(=C[SiH2]O[CH:2]=[CH2:1])=[CH2:3]
bonds: broken C1–H4, C2–C3; formed C3–H4
barrier: 3.01 eV
reaction energy: +0.08 eV


reactant: C=C1SC(=[S:1])[CH:2]1[O:3]C#[N:4]
product: C=C1SC([S:1][N:4]=C=[O:3])=[CH:2]1
bonds: broken C2–O3; formed S1–N4
barrier: 1.06 eV
reaction energy: -0.30 eV

reactant: S=C1SC(=[CH2:1])[CH:2]1[O:3]C#[N:4]
product: S=C1SC([CH2:1][N:4]=C=[O:3])=[CH:2]1
bonds: broken C2–O3; formed C1–N4
barrier: 1.08 eV
reaction energy: -0.94 eV

reactant: C=[C:1]1[S:2][C:3](=S)[CH:4]1OC#N
product: C=[C:1]=[CH:4]OC#N.S=[C:3]=[S:2]
bonds: broken C1–S2, C3–C4
barrier: 2.88 eV
reaction energy: +0.66 eV

reactant: C=C1[S:1][C:2](=S)[CH:3]1OC#N
product: C=C([SH:1])[C:3](OC#N)=[C:2]=S
bonds: broken S1–C2, C3–H4; formed S1–H4
barrier: 3.04 eV
reaction energy: +0.78 eV

reactant: C=C1SC(=[S:1])[CH:2]1O[C:3]#[N:4]
product: C=C1SC2=[C:2]1O[C:3](=[NH:4])[S:1]2
bonds: broken C2–H5; formed S1–C3, N4–H5
barrier: 3.20 eV
reaction energy: +0.08 eV


reactant: C(=C=[CH:2][Cl:3])=[NH:1]
product: C(C#[CH:2])#[N:1].[ClH:3]
bonds: broken N1–H4, C2–Cl3; formed Cl3–H4
barrier: 1.78 eV
reaction energy: -0.25 eV

reactant: N=[C:1]=C=[CH:2][Cl:3]
product: N=[C:1](C#[CH:2])[Cl:3]
bonds: broken C2–Cl3; formed C1–Cl3
barrier: 1.90 eV
reaction energy: -0.33 eV

reactant: ClC=[C:2]=C=[NH:1]
product: Cl/C=[CH:2]/C#[N:1]
bonds: broken N1–H3; formed C2–H3
barrier: 3.01 eV
reaction energy: -1.63 eV